Isomers, calculated energies in kcal/mol (gas phase, electronic energies; best shapes found; machine-learned potential)

| isomer | energy |
|---|---|
| COC1=CC(C)CC1=O | 0.0 |
| COC(=C=O)C=C(C)C | 34.0 ± 0.4 |
| C=C(C)[C@H]1C(=O)[C@@H]1OC | 51.4 ± 0.4 |

| isomer | energy |
|---|---|
| O=CN(CO)C(=O)C(=O)N=S | 0.0 |
| O=COC/N=C(/O)C(=O)N=S | 11.4 ± 2.1 |
| [O-]c1nso/c1=[N+]1\COC1O | 13.4 ± 2.1 |
| O=C(N=S)C(=O)N1COC1O | 20.8 ± 2.1 |
| O=C1N2CO[C@H]2O[C@@]1(O)N=S | 24.5 ± 2.1 |

| isomer | energy |
|---|---|
| O=CCC1CC=C(Br)C1 | 0.0 |
| Br[C@]12C=C[C@H](CCO1)C2 | 4.5 ± 0.6 |
| Br[C@@]12C[C@H]3[C@@H](CO1)[C@H]3C2 | 5.4 ± 0.6 |
| C=C[C@H]1C=C[C@](O)(Br)C1 | 6.0 ± 0.6 |

| isomer | energy |
|---|---|
| C=NSC1=CNCP1 | 0.0 |
| CN1SC12C=NCP2 | 6.7 ± 0.6 |
| C=NS[C@H]1[C@@H]2NCP21 | 20.0 ± 0.6 |
| C/N=[S+]\C1=CNC[P-]1 | 26.1 ± 0.6 |
| C=NSC(=P)[CH-][NH+]=C | 33.8 ± 0.6 |

| isomer | energy |
|---|---|
| CB1NC=C(F)C1C | 0.0 |
| C/C=C(\F)B(C)C=N | 40.4 ± 0.6 |
| CB/C(C)=C(/F)C=N | 42.6 ± 0.6 |
| C=CC(F)(BC)C=N | 53.6 ± 0.6 |
| CB1[C@H](C)[C@]1(F)C=N | 64.6 ± 0.6 |

| isomer | energy |
|---|---|
| O=COCCCCCl | 0.0 |
| ClCC1CCOCO1 | 14.4 ± 0.6 |
| C=CC(CCl)OCO | 25.6 ± 0.6 |
| OCOC/C=C/CCl | 27.2 ± 0.6 |
| [CH]OCCC(O)CCl | 73.0 ± 0.6 |

| isomer | energy |
|---|---|
| C[SiH2]N1CC1 | 0.0 |
| C=NCC[SiH3] | 12.1 ± 0.4 |
| [SiH3]CN1CC1 | 29.6 ± 0.4 |
| [CH2-][N+](=[SiH2])CC | 31.2 ± 0.4 |

| isomer | energy |
|---|---|
| O=C1CC(S)C(=O)O1 | 0.0 |
| O=C1CC(C(=O)O)S1 | 4.3 ± 0.6 |
| O=C1C[C@H]2S[C@@]2(O)O1 | 19.2 ± 0.6 |
| O=C(O)CC1SC1=O | 19.5 ± 0.6 |
| O=C=C(S)CC(=O)O | 21.0 ± 0.6 |
| O=C=CC(S)C(=O)O | 23.3 ± 0.6 |
| CC(=O)OC(=O)C=S | 23.4 ± 0.6 |
| C=C(O)OC(=O)C=S | 41.7 ± 0.6 |
| O=C(CC=S)O[C]O | 67.1 ± 0.6 |

| isomer | energy |
|---|---|
| B1CNCCS1 | 0.0 |
| [BH2-]1C2NCC[S+]12 | 22.4 ± 0.4 |
| [BH2-]1CNCC=[S+]1 | 39.0 ± 0.4 |
| B/C=N/CCS | 48.5 ± 0.5 |
| [BH2-]1SC1[NH+]1CC1 | 56.5 ± 0.4 |

| isomer | energy |
|---|---|
| CC(C)N(C)C[SiH2]C=O | 0.0 |
| CC(C)[NH+](C)C/[SiH]=C\[O-] | 20.2 ± 0.6 |
| CC(C)N(C)C/[SiH]=C/O | 24.9 ± 0.6 |